Easiest reactions found, calculated (gas phase, electronic energies; from a machine-learned potential, ±3 kJ/mol)

reaction, barrier, reaction energy (kJ/mol)
C=NC1=CC(/N=N/C)S1 >> C=NC(=S)/C=C/N=N/C  94  -39
C=NC1=CC(/N=N/C)S1 >> C=NC(=S)/C=C\N=N\C  116  -21
C=NC1=CC(/N=N/C)S1 >> C=NC1=C/C(=N\NC)S1  265  -10